Lowest calculated barriers found (gas phase, no zero-point energy; reactants and products apart; closed-shell steps only)

Start: C=C(C)[C@H]1C[C@H](Br)OC1=O
* C=C(C)C(CC=O)C(=O)Br, barrier 39.4 ± 0.7 kcal/mol   energy change 12.3 ± 0.7 kcal/mol
* Br.C=C(C)C1C=COC1=O, barrier 47.0 ± 0.7 kcal/mol   energy change 20.9 ± 0.7 kcal/mol
* C=C(C)C(C=O)CC(=O)Br, barrier 74.3 ± 0.7 kcal/mol   energy change 11.8 ± 0.7 kcal/mol
* C=C1C[C@]2(O)O[C@@H](Br)C[C@H]12, barrier 76.9 ± 0.7 kcal/mol   energy change 27.2 ± 0.7 kcal/mol
* C#CC.OC1=CCC(Br)O1, barrier 81.7 ± 0.7 kcal/mol   energy change 60.2 ± 0.7 kcal/mol
* C=C=C.OC1=CCC(Br)O1, barrier 82.7 ± 0.7 kcal/mol   energy change 61.6 ± 0.7 kcal/mol
* C=C(C)C(/C=C\Br)C(=O)O, barrier 88.1 ± 0.7 kcal/mol   energy change 10.2 ± 0.7 kcal/mol
* C=C1CO[C@@H]2O[C@@H](Br)C[C@H]12, barrier 105.9 ± 2.1 kcal/mol   energy change 16.1 ± 0.7 kcal/mol

Start: C/C(=C/C1=[PH]=N1)C(F)Cl
* [C-]#[N+]P/C=C(/C)C(F)Cl, barrier 50.8 ± 0.7 kcal/mol   energy change -6.2 ± 0.6 kcal/mol
* C/C(=C/C=[N+]=[P-])C(F)Cl, barrier 56.8 ± 2.1 kcal/mol   energy change -3.5 ± 0.6 kcal/mol
* C/C(=C/Cl)C1N=C1PF, barrier 64.8 ± 2.1 kcal/mol   energy change -1.1 ± 0.6 kcal/mol
* C=C(/C=C1\NP1)C(F)Cl, barrier 69.9 ± 0.6 kcal/mol   energy change 8.3 ± 0.6 kcal/mol

Start: C/C=C(\OCC)OC(=O)Cl
* C=C.CCC(=O)OC(=O)Cl, barrier 38.0 ± 0.7 kcal/mol   energy change -1.6 ± 0.7 kcal/mol
* CCOC(=O)C(C)C(=O)Cl, barrier 39.1 ± 0.7 kcal/mol   energy change -29.3 ± 0.7 kcal/mol
* CC=C=O.CCOC(=O)Cl, barrier 54.0 ± 0.7 kcal/mol   energy change 5.9 ± 0.7 kcal/mol
* CC=C=O.CC=O.O=CCl, barrier 67.4 ± 0.7 kcal/mol   energy change 29.3 ± 0.7 kcal/mol
* CCC(C)C(=O)OC(=O)Cl, barrier 69.6 ± 0.7 kcal/mol   energy change -28.0 ± 0.7 kcal/mol
* C/C=C/OC(=O)Cl.CC=O, barrier 107.8 ± 0.7 kcal/mol   energy change 7.2 ± 0.7 kcal/mol

Start: C=C(C)C1(C)[SiH2]CC=NC1=O
* CC1=C(C)[SiH2]CC(N=C=O)C1, barrier 30.1 ± 0.8 kcal/mol   energy change -16.9 ± 0.8 kcal/mol
* C=C(C)C(=C)[SiH2]CCN=C=O, barrier 53.8 ± 0.8 kcal/mol   energy change 5.4 ± 0.8 kcal/mol
* CC1(C)[Si@H]2CC=NC(=O)[C@]21C, barrier 55.7 ± 0.8 kcal/mol   energy change 9.9 ± 0.8 kcal/mol
* C=C(C)[C@]1(C)[SiH2][C@H]2CN=C1O2, barrier 103.7 ± 0.8 kcal/mol   energy change 47.3 ± 0.8 kcal/mol

Start: C1=CCPC1.NC1(N)O[SiH2]1
* NC1(N)O[SiH2][C@H]2CPC[C@H]21, barrier 22.4 ± 0.8 kcal/mol   energy change -64.7 ± 0.7 kcal/mol

Start: CCC(C)(N)C(=C=O)COC
* CC[C@]1(C)N[C@]1(C=O)COC, barrier 69.5 ± 2.2 kcal/mol   energy change 8.8 ± 0.8 kcal/mol
* C/C=C(/C)C(=C=O)COC.N, barrier 80.5 ± 0.8 kcal/mol   energy change 12.8 ± 0.8 kcal/mol
* CC.COCC(=C=O)C(C)=N, barrier 101.8 ± 0.8 kcal/mol   energy change 11.3 ± 0.8 kcal/mol
* CCCC(C)(N)C(=C=O)CO, barrier 104.4 ± 0.8 kcal/mol   energy change -8.0 ± 0.8 kcal/mol